Calculated reactions, lowest barriers found (gas phase, electronic energies; closed-shell steps only; from a machine-learned potential)

reaction, reaction energy, barrier (kJ/mol)
CC1=NC=NSC1 -> CC1=CSNC=N1 | 43 ± 2 | 246 ± 2
CC1=NC=NSC1 -> C=C1CSNC=N1 | 36 ± 2 | 254 ± 2
CC1=NC=NSC1 -> C=C1CSN=CN1 | 9 ± 2 | 282 ± 2
CC1=NC=NSC1 -> C1=NC2CS(=N1)C2 | 153 ± 2 | 309 ± 9
CC1=NC=NSC1 -> CC1(N=C=N)CS1 | 38 ± 2 | 327 ± 2
CC1=NC=NSC1 -> [C-]#[N+]SCC(C)=N | 117 ± 2 | 331 ± 2
CC1=NC=NSC1 -> CC1=N[C]NSC1 | 163 ± 2 | 333 ± 2